[1,5] hydrogen shift, calculated barrier and reaction energy (electronic energies, gas phase; closed-shell steps only)

barrier, reaction energy in kJ/mol
CC(=O)/C(Br)=C(\C)N>>C=C(N)/C(Br)=C(/C)O  124 ± 2  66 ± 2
C=C=C(C)C(=C)/C=N\C>>C=C=C(C)/C(C)=C/N=C  149 ± 3  -26 ± 3
CCC1=C(F)N=NCC1>>CCC1CC=NN=C1F  168 ± 3  -40 ± 3
CC(=O)NC/N=C\c1ccncc1>>CC(=O)N/C=N/C=C1/C=CN=CC1  181 ± 4  74 ± 4
C=C=C(C=C)C(C)(C)Cl>>C#C/C(=C\C)C(C)(C)Cl  203 ± 3  -8 ± 3
C=C(O)c1c[nH]cn1>>C=C(O)C1=NC=NC1  224 ± 2  76 ± 2
C=NC/C(=N\C(=C)C)C(C)=S>>C=N/C=C(\N=C(C)C)C(C)=S  251 ± 9  -36 ± 3
CC#C/C=N/CSC>>CC=C=C/N=C/SC  338 ± 2  -20 ± 2
N#CC/N=C/C(=O)O>>N#C/C=N/C=C(O)O  370 ± 2  49 ± 2